Isomers by computed energy, kcal/mol (electronic energies, gas phase; best shapes found; from a machine-learned potential, ±0.6 kcal/mol)

isomer,energy
C=C=COC(=O)/C=C/CN,0.0
C#CCOC(=O)/C=C/CN,0.3
NCC1C=C2COC(=C1)O2,54.8

isomer,energy
C=C/N=C(\C)CSN,0.0
C=C(CSN)/N=C/C,0.9
C=CN/C(C)=C/SN,2.5
C=C(CSN)/N=C\C,4.5
CC1(CSN)CC=N1,5.7

isomer,energy
CC[C@H]1PCN[C@@H]1F,0.0
CCCPC/N=C\F,15.3
CCCPC/N=C/F,16.5

isomer,energy
CN[C@H]1[C@@H](C)[C@@H](N)S[C@@H]1N=O,0.0
CC[C@@H](N)S[C@@H](/C=N/C)N=O,15.6
CN[C@@H]([C@@H](C)C=N)[C@H](S)N=O,18.4

isomer,energy
CC1NOC(N)=C1ON,0.0
CC(NO)C(=C=N)ON,19.3
C[C@H](NO)[C@@]1(ON)C=N1,26.4

isomer,energy
CC(C)C(=N)Cl,0.0
C[C@H]1C[C@]1(N)Cl,15.9
CC(C)/C=N\Cl,27.8

isomer,energy
FC(F)=NCCCl,0.0
C/C=N\C(F)(F)Cl,1.7
FCC/N=C(\F)Cl,7.6
FC(F)(Cl)N1CC1,15.6
FC(F)(Cl)[NH+]1[CH-]C1,77.2

isomer,energy
C=C(C)/C=C\C(=O)OCC,0.0
CCOC(=O)C1C=C(C)C1,5.6
CCOC1=CC=C(C)CO1,11.3

isomer,energy
C=C/C=C/C=C/C(C)S,0.0
C[C@@H]1S[C@@H]1C[C@@H]1C=CC1,13.3
C[C@H](S)/C=C/[C@@H]1C=CC1,16.6

isomer,energy
CO[Si@H](C)O[C@@](C)(F)C(C)C,0.0
CO[Si@H](C)O[C@](C)(F)C(C)C,0.7
COCC(F)(O[SiH2]C)C(C)C,46.1